Lowest calculated barriers found (gas phase, electronic energies; from a machine-learned potential)

Reactant: O=C(F)OC1=CON1Cl
Product: O=C/C(=N/Cl)OC(=O)F
Barrier: 9.0 ± 0.6 kcal/mol
Reaction energy: -65.0 ± 0.6 kcal/mol

Reactant: O=C(F)OC1=CON1Cl
Product: O=C(F)OC1=NOC1Cl
Barrier: 35.2 ± 2.1 kcal/mol
Reaction energy: -36.6 ± 0.6 kcal/mol